Computed reactions and their energies (gas phase, no zero-point energy; reactants and products apart; closed-shell steps only; from a machine-learned potential, ±0.03 eV)

Start: CC1(Br)C(C=N)=C(N)N1N

| product | reaction energy (eV) | kind |
|---|---|---|
| C/C(Br)=C(C=N)/C(N)=N/N | -0.41 | ring opening |
| C/C(Br)=C(C=N)\C(N)=N/N | -0.43 | ring opening |
| CC1(Br)/C(=C\[NH-])C(=N)[NH+]1N | 1.07 | [1,3] hydrogen shift |
| C[C@@]1(Br)[C@@H](C=N)C(N)=[N+]1[NH-] | 0.79 | [1,4] hydrogen shift |

Start: OC1(CCl)CPCO1

| product | reaction energy (eV) | kind |
|---|---|---|
| O=C(CCl)CPCO | 0.37 |  |
| OCC1(Cl)CPCO1 | 0.18 |  |
| OC1(Cl)COCPC1 | 0.22 |  |
| C=PCC(O)(O)CCl | 0.44 |  |
| Cl/C=C1\CPCO1.O | 0.91 | loss of water |
| OCPC/C(O)=C\Cl | 0.83 |  |
| CPCOC(=O)CCl | -0.05 |  |
| CCl.O=C1CPCO1 | 0.19 | loss of chloromethane |

Start: CC[C@]1(SCF)C[C@H](C)C1

| product | reaction energy (eV) | kind |
|---|---|---|
| C=C(CC)SCF.C=CC | 0.94 | retro-[2+2] cycloaddition |
| CCC1=CC(C)C1.FCS | 1.18 |  |
| CC[C@H]1C[C@@H](C)C1.FC=S | 0.86 |  |
| CCC(=S)CC(C)CCF | -0.33 |  |

Start: CNC(=C=C(C)N)C(C)(C)C

| product | reaction energy (eV) | kind |
|---|---|---|
| CN/C(=C\C(C)=N)C(C)(C)C | -0.55 | [1,3] hydrogen shift |
| C=C(C)C.CNC#CC(C)N | 1.49 |  |
| CNC1=[C-]C(C)([NH3+])CC1(C)C | 1.84 |  |

Start: C[C@@H]1C/C(=C/Cl)S[C@H]1CF

| product | reaction energy (eV) | kind |
|---|---|---|
| C=C1S/C(=C\Cl)CC1C.F | 0.46 | loss of hydrogen fluoride |
| CC(/C=C\F)CC(=S)CCl | 0.84 |  |
| CC(Cl)C(=S)C/C=C\CF | 0.91 |  |

Start: CNNC(N)COC

| product | reaction energy (eV) | kind |
|---|---|---|
| CN[N-]C([NH3+])COC | 2.58 | [1,3] hydrogen shift |
| CN/N=C/COC.N | 0.40 | loss of ammonia |
| CNN.COCC=N | 0.94 |  |
| CN/N=C\COC.N | 0.40 | loss of ammonia |
| CNN.CO/C=C/N | 1.02 |  |
| C=N.COCC(N)N | -0.13 |  |

Start: Br/C=C1/CCO1.CB(N)C=O

| product | reaction energy (eV) | kind |
|---|---|---|
| CB(C=O)NC1(CBr)CCO1 | -0.94 | addition |
| NB(C=O)C/C(=C\Br)CCO | -1.40 |  |
| CB(C=O)N[C@@H](Br)[C@H]1CCO1 | -0.73 | addition |

Start: CC[C@@H](N)C[C@H](C)CCN

| product | reaction energy (eV) | kind |
|---|---|---|
| CC/C=C/C(C)CCN.N | 0.57 | loss of ammonia |